Calculated relative energies of isomers, kcal/mol (electronic energies, gas phase; best shapes found)

isomer,energy
C=C=C1C=C(C)C1=C,0.0
C#CC1=CC(C)C1=C,1.7 ± 0.3
C#CC(=C=C)/C=C/C,6.4 ± 0.3
C#CC(C#C)=CCC,9.1 ± 0.3
C#C/C=C/C(C)C#C,10.5 ± 0.3
C#CC(C)C=C=C=C,19.3 ± 0.3
C#CC1=C(C)C(C)=C1,28.7 ± 0.3

---

isomer,energy
CC(N)NC#N,0.0
CC1NC(=N)N1,7.8 ± 0.4
CC([NH3+])N=C=[N-],34.1 ± 0.4

---

isomer,energy
NCC1C(=O)NOCC1(O)O,0.0
NCC(=C=O)C(O)(O)CON,31.9 ± 0.8
NOCC(O)(O)C1=C(O)NC1,47.5 ± 0.8

---

isomer,energy
CC[C@]1(O)C[C@@H](C)C(=S)P1,0.0
CCC(=O)CC(C)C(P)=S,5.1 ± 0.7
CCC1=C[C@H](C)[C@](P)(S)O1,10.3 ± 0.7
CC/C(O)=C/C(C)C(P)=S,13.6 ± 0.7
CC/C(O)=C/C(C)C(=P)S,17.2 ± 0.7